Loss of isocyanic acid: 5 computed examples (electronic energies, gas phase; closed-shell steps only; machine-learned potential, ±0.03 eV)

barrier in eV
C=CSC(C)(C)OC#N → C=CSC(=C)C.N=C=O: 1.12
CCCSC(=N)O → CCCS.N=C=O: 2.00
CCN(C#N)C(N)=O → CCN=C=N.N=C=O: 2.40
CCN(C#N)C(N)=O → CCNC#N.N=C=O: 2.48
CC1=C(C)C(N=C=O)C1 → C=C1CC=C1C.N=C=O: 2.59